Calculated reaction path (gas phase, no zero-point energy; ±0.018 eV)

C=C=CNCCl → C=C=CN=C.Cl (loss of hydrogen chloride)

Reactant (Å):
C 1.6 1.4 -1.7
C 0.6 1.0 -1.0
C -0.3 0.5 -0.2
N -0.2 -0.1 1.0
C -1.0 -1.1 1.4
Cl -0.7 -2.7 0.4
H 2.1 0.8 -2.5
H 1.9 2.4 -1.6
H -1.4 0.6 -0.6
H 0.8 -0.2 1.3
H -2.1 -0.9 1.2
H -0.9 -1.4 2.4

Transition state (Å), 1.24 eV above it:
C 1.6 1.5 -1.7
C 0.5 1.0 -1.0
C -0.5 0.6 -0.3
N -0.3 -0.2 0.8
C -1.2 -0.9 1.4
Cl 0.4 -3.0 1.0
H 2.0 0.9 -2.5
H 2.0 2.4 -1.5
H -1.5 0.8 -0.6
H 0.6 -0.6 1.0
H -2.2 -0.7 1.1
H -1.0 -1.5 2.3

Product (Å), at 0.40 eV:
C 1.4 1.3 -1.7
C 0.4 0.9 -1.0
C -0.6 0.5 -0.3
N -0.5 -0.4 0.7
C -1.5 -0.7 1.4
Cl 2.0 -2.1 1.3
H 1.7 0.8 -2.6
H 2.0 2.2 -1.4
H -1.6 1.0 -0.5
H 1.0 -1.3 1.0
H -2.5 -0.3 1.2
H -1.4 -1.5 2.1

Changing bonds at start, saddle and product (Å; atoms numbered as listed): N4-H10 1.01, 1.02, 1.79; C5-Cl6 1.84, 2.71, 3.83; Cl6-H10 3.01, 2.49, 1.32